Computed barriers and reaction energies (electronic energies, gas phase; reactants and products apart; ±0.03 eV)

reactant: C(=[O:3])[OH:4].O=C(F)C[CH:1]=[CH2:2]
product: O=C(F)C[CH:1]([CH3:2])[O:3]C=[O:4]
bonds: broken O4-H5; formed C1-O3, C2-H5
reaction energy: -0.82 eV
barrier: 1.47 eV

reactant: O=C(F)[CH2:1]C=[CH2:2].O[CH:4]=[O:3]
product: O=C(F)/[CH:1]=C\[CH2:2][CH:4](O)[OH:3]
bonds: broken C1-H5; formed C2-C4, H5-O3
reaction energy: -0.21 eV
barrier: 1.57 eV

reactant: C(=[O:3])[OH:4].O=C(F)C[CH:1]=[CH2:2]
product: O=C(F)C[CH2:1][CH2:2][O:3]C=[O:4]
bonds: broken O4-H5; formed C1-H5, C2-O3
reaction energy: -0.73 eV
barrier: 1.65 eV

reactant: O=C(F)C[CH:1]=[CH2:2].O=[CH:3][OH:4]
product: O=C(F)C[CH:1]([CH2:2][CH:3]=O)[OH:4]
bonds: broken C3-O4; formed C1-O4, C2-C3
reaction energy: -0.37 eV
barrier: 2.51 eV

reactant: C=[CH:1]CC(=O)F.O=[CH:2][OH:3]
product: C=[C:1](CC(=O)F)[CH:2]=O.[OH2:3]
bonds: broken C1-H4, C2-O3; formed C1-C2, H4-O3
reaction energy: 0.20 eV
barrier: 3.09 eV